Loss of acetylene, calculated barrier and reaction energy (electronic energies, gas phase; products apart, ions in contact; closed-shell steps only; from a machine-learned potential, ±0.6 kcal/mol)

(barrier, reaction energy; kcal/mol)
C=CO/C(=C\C)C(O)NC>>C#C.CCC(=O)C(O)NC  60  16
C=CC(CNC)N=O>>C#C.CNC/C=N/O  59  24
C=CC/N=C(/C)P>>C#C.C=NC(C)P  73  43
C=COCCOCC>>C#C.CCOCCO  109  30
C=CC=C=CC(C)N>>C#C.C#CCC(C)N  76  42
C=CO/C=C(/Br)C(=O)C(C)=O>>C#C.CC(=O)C(=O)C(Br)C=O  61  23
C#CC(C)(C=C)C(C)C>>C#C.C=CC(=C)C(C)C  100  24
C=C/C=[O+]/c1ccccc1>>C#C.C=[O+]c1ccccc1  70  52
C=CN1C(N=C)=CCOC1C>>C#C.C=NC1=NC(C)OCC1  75  29